Isomers, calculated energies in kJ/mol (electronic energies, gas phase; best shapes found; ±1.8 kJ/mol)

isomer,energy
CN(C)/C=C/[O-],0
CN(C)/[C-]=C/O,132
CN(C)/C=[C-]/O,143
[CH2-]/[N+](C)=C\C[O-],177
[CH2-]N(C)/C=C/O,181